Isomers by computed energy, kcal/mol (gas phase, electronic energies; best shapes found)

isomer,energy
NN1C/C(=C\F)CC(O)C1=O,0.0
C=C1C[C@H](O)/C(=N/N)O[C@H]1F,11.7 ± 0.8
C=C(C)C(F)O/C(C=O)=N\N,20.2 ± 0.8
C=C1C[C@H]([O-])[C@@H](N=[NH2+])O[C@H]1F,89.2 ± 2.2

isomer,energy
N/C=C(\O)C(/C=C/N)CN,0.0
N=CCC(CN)/C(O)=C/N,0.4 ± 0.7
N=CC1(O)[C@H](CN)[C@H]1CN,11.0 ± 0.7

isomer,energy
C=N[C@]12CC[C@H](CC1=O)C2,0.0
C1C[C@H]2CC3=NC[C@@]3(C2)O1,32.2 ± 0.7
C=NC1=C2CC(CCO2)C1,53.1 ± 0.7
C/N=C1/C[C@H]2C[C@@H]3O[C@@]13C2,57.7 ± 0.7

isomer,energy
CCC1(C(C)=O)CCBO1,0.0
C=CC1(CC)O[BH2-][O+]=C1C,29.4 ± 0.7
BOC(C=C)(CC)C(C)=O,31.7 ± 0.7
BOC(C=C)(CC)C(=C)O,44.0 ± 0.7

isomer,energy
CC1(C)C(=O)O[C@H]2C[C@H]21,0.0
CC(C)(C(=O)O)C1C=C1,32.3 ± 0.4
CC(C)=C(O)OC1C=C1,64.8 ± 0.4

isomer,energy
C[C@]12CCC[C@@]1(C)S2,0.0
CC1=C(CS)CCC1,7.5 ± 0.6
C=C1CCCC1(C)S,10.0 ± 0.6
C=C1CC[C@H](S)[C@@H]1C,11.1 ± 0.6
C[C@]12CCC[C@@]1(S)C2,13.5 ± 0.6
C=C(CCC)C(C)=S,20.1 ± 0.6
C=CCCCC(C)=S,24.3 ± 0.6
C=CC/C(C)=C(/C)S,26.3 ± 0.6